[1,3] shift of a group: 18 computed examples (electronic energies, gas phase; closed-shell steps only)

barrier, reaction energy in kJ/mol
C#CCC(=O)CCC=O → C=C=CC(=O)CCC=O: 264 ± 2, -13 ± 2
CC(=O)C/C=[O+]/[B-](F)(F)F → CC(=O)CC(F)OB(F)F: 113 ± 3, 7 ± 3
COC1=CC(=S)CC(C)C1 → C[C@H]1CC(=O)[C@H](C)C(=S)C1: 303 ± 9, -48 ± 3
OC1=NC(Br)NC1 → OC1(Br)CNC=N1: 71 ± 2, 11 ± 2
C#CN1CC[SiH2]1 → C1=C[SiH2]CCN=1: 156 ± 2, -27 ± 2
C/C(=C/CO)CP → C=CC(C)(O)CP: 281 ± 2, -4 ± 2
C=CC(C=O)(C=O)CC → CC/C(C=O)=C\CC=O: 191 ± 2, -29 ± 2
C=C(CC)SC(C)NC → C=C(CC)[NH+](C)C(C)[S-]: 235 ± 3, 95 ± 3
C=C1CC(=C=NO)OC1C → C=C1C[C@](O)(C#N)O[C@@H]1C: 104 ± 9, -273 ± 3
CC(=C=S)CCl → CC#CSCCl: 297 ± 2, 64 ± 2
FC1CC1=S → FSC1=CC1: 317 ± 2, 90 ± 2
CC1=CC1N=C=O → CC1=CC=NC1=O: 189 ± 2, -132 ± 2
O=CC1=CC1O → OC1C=C=CO1: 172 ± 1, 88 ± 1
C=NC(N)OC → COC/N=C/N: 207 ± 2, -30 ± 2
C/C=N\C(O)Cl → CC(O)/N=C\Cl: 284 ± 2, -7 ± 2
CC(=C=S)CCl → C=C(C)C(=S)Cl: 174 ± 2, -28 ± 2
C=CN(C=O)C(C)(C)N → CC(C)(N)/N=C/CC=O: 185 ± 3, 19 ± 3
NCC(F)=C=C=O → NCC#CC(=O)F: 211 ± 2, -30 ± 2